Computed reactions, easiest found (electronic energies, gas phase; products apart; closed-shell steps only)

O=C/C=C/Cl
→ ClC1C=CO1: barrier 2.08 ± 0.02 eV; ΔE 1.16 ± 0.02 eV  (ring closure (ring of 4))
→ O=C=CCCl: barrier 2.97 ± 0.02 eV; ΔE 0.05 ± 0.02 eV  ([1,3] hydrogen shift)
→ OC=C=CCl: barrier 3.06 ± 0.02 eV; ΔE 1.09 ± 0.02 eV  ([1,3] hydrogen shift)
N/C=C\Cl
→ N[C]CCl: barrier 2.57 ± 0.01 eV; ΔE 1.24 ± 0.01 eV  ([1,2] hydrogen shift)
→ C=C=N.Cl: barrier 3.72 ± 0.01 eV; ΔE 0.99 ± 0.01 eV  (loss of hydrogen chloride)
FC(F)/C=C\Cl
→ F/C=C/C(F)Cl: barrier 3.12 ± 0.02 eV; ΔE 0.27 ± 0.02 eV  ([1,3] shift of a group)
→ F[C@@H]1C(Cl)[C@H]1F: barrier 3.40 ± 0.09 eV; ΔE 0.99 ± 0.02 eV
→ F.FC=C=CCl: barrier 3.44 ± 0.02 eV; ΔE 1.58 ± 0.02 eV  (loss of hydrogen fluoride)
→ C=C(Cl)C(F)F: barrier 4.56 ± 0.02 eV; ΔE 0.01 ± 0.02 eV